Easiest computed reactions found for C=CCCBr, by partner (gas phase, no zero-point energy; relative to the pair in contact; products in contact; from a machine-learned potential, ±0.5 kcal/mol)

| partner | products | barrier (kcal/mol) | reaction energy (kcal/mol) |
|---|---|---|---|
| hydroxide | C=CC=C.O.[Br-] | 3 | -43 |
| methanethiolate | C=CCCSC.[Br-] | 6 | -34 |
| acetaldehyde enolate | C=CCCOC=C.[Br-] | 8 | -29 |
| chloride | C=CCCCl.[Br-] | 13 | -6 |
| borohydride | B.C=CCC.[Br-] | 15 | -18 |